Isomers, calculated energies in kcal/mol (electronic energies, gas phase; best shapes found; machine-learned potential)

NC(=O)NCCl < N/C(O)=N\CCl < N=C(O)NCCl < [NH3+]/C([O-])=N/CCl
0.0, 12.8 ± 0.4, 14.8 ± 0.4, 33.7 ± 0.4

C=CC(F)C(=O)OC < C=CC(OC)C(=O)F < C=C=CC(O)(F)OC < C=C[C@@H]1O[C@]1(F)OC
0.0, 5.8 ± 0.6, 23.7 ± 0.6, 28.2 ± 0.6

COc1ccc(NC(=O)NCN)cc1 < COC1=CC/C(=N/C(=O)NCN)C=C1 < COc1ccc([NH2+]/C([O-])=N/CN)cc1
0.0, 26.2 ± 1.0, 33.5 ± 1.0

C[C@@H]1CC[C@@H](C)C1Br < C=C(C)C(Br)C(C)C < C/C(=C/C(C)C)CBr < C=C(C)[C@@H](C)[C@@H](C)Br
0.0, 13.1 ± 0.6, 14.3 ± 0.6, 14.8 ± 0.6

COC/[O+]=C(\O)CC(=O)O < COCOC(O)(O)CC#[O+] < C[OH+]COC1(O)C=C(O)O1
0.0, 32.0 ± 0.4, 55.5 ± 0.4

C[C@@]1(Cl)NC[C@@H](O)S1 < C/C(Cl)=N/CC(O)S < CC(S)(Cl)NCC=O < C=C(Cl)NCC(O)S < CC(S)(Cl)N/C=C/O
0.0, 9.2 ± 0.6, 13.5 ± 0.6, 21.3 ± 0.6, 22.2 ± 0.6